Loss of methanol, calculated barrier and reaction energy (gas phase, electronic energies; products apart; closed-shell steps only; from a machine-learned potential)

barrier, reaction energy in kcal/mol
C/C=C/COOC | C/C=C/C=O.CO | 40.9 ± 2.0 | -53.2 ± 0.3
CCC(NO)OC | CC/C=N/O.CO | 54.5 ± 0.5 | 7.0 ± 0.5
CON(C)CC#CN | C/N=C\C#CN.CO | 56.4 ± 0.6 | -20.7 ± 0.6
CO[C@](C)(N)[C@@H](C)NCCO | CC(=N)C(C)NCCO.CO | 57.0 ± 0.8 | 17.3 ± 0.8
C/N=C/C(Cl)(CN)OC | CN=C=C(Cl)CN.CO | 84.9 ± 0.6 | 30.0 ± 0.7
CCCC(C)C(C)(C)CO | C=C(C)C(C)CCC.CO | 113.8 ± 0.4 | 22.7 ± 0.4